Easiest reactions found, calculated (gas phase, electronic energies; relative to separate molecules; ±0.9 kcal/mol)

{"reactant": "FC#CSN1NO1.NC1=CONC1", "reactions_kcal_mol": [{"product": "N=C1CNOC1/C(=C/F)SN1NO1", "reaction_energy": -60, "barrier": 23, "type": "addition"}]}